Calculated relative energies of isomers, kJ/mol (gas phase, electronic energies; best shapes found; ±3 kJ/mol)

isomer,energy
N=C[C@@]1(O)[C@H](Cl)[C@H]1CCN,0
N/C=C1\O[C@H](CCN)[C@H]1Cl,2
NCC[C@@H]1C=C([C@H](N)Cl)O1,20
NC=C=C(Cl)C(O)CCN,31

isomer,energy
BC1CC(=C(Cl)C(=O)CN)C1,0
BC1C=C(/C(Cl)=C(\O)NC)C1,47
BC1CC(=C(Cl)C2(O)CN2)C1,93
BC1CC(=C(Cl)[C-](O)[NH+]=C)C1,159

isomer,energy
CB(O)[C@]1(C=N)C[C@@H]1C,0
CB(N)[C@]1(C=O)C[C@@H]1C,15
C/C=C(/C)B(C)OC=N,29
CB1O[C@H](N)[C@]12C[C@@H]2C,64
CB1C[C@H]2C[C@@H]2[C@@H](N)O1,124

isomer,energy
C[C@]12N[C@H]1C(C(=O)F)=NO2,0
CC1=[NH+]C=C(C(=O)F)[N-]O1,49
CC(=N)/C=C(\N=O)C(=O)F,68

isomer,energy
C=C1CC(OC)CC1=C=O,0
C=C(/C=C(\C)C=C=O)OC,32
C=C1CC(C)(OC)C1=C=O,76
C=C(CC(C)=C=C=O)OC,96
CO[C@]12COC#C[C@@]1(C)C2,371

isomer,energy
C=C1C(=N)C(=C)N1CSN,0
C#CC(=N)C(=C)NCSN,29
C#CC1=NC1(C)NCSN,127